Calculated barriers (gas phase, electronic energies; machine-learned potential, ±0.7 kcal/mol)

product, barrier (kcal/mol)

Start: C=C1CNC(=C)N1OC
C=C1CNC(C)=N1.C=O	26.3  (loss of formaldehyde)